Calculated reaction path (gas phase, no zero-point energy; ±0.6 kcal/mol)

C/C=C1\CO[C@H]2N[C@H]2C1 → C/C=C1\COCC(=N)C1

Reactant (Å):
C 1.140 0.306 -2.746
C 1.348 -0.066 -1.312
C 0.421 -0.268 -0.373
C -1.054 -0.094 -0.577
O -1.557 0.958 0.258
C -1.264 0.792 1.598
N -1.460 -0.527 2.177
C -0.087 0.028 2.056
C 0.797 -0.657 1.035
H 1.527 -0.476 -3.402
H 1.685 1.218 -2.987
H 0.095 0.463 -2.997
H 2.386 -0.195 -1.015
H -1.584 -1.018 -0.339
H -1.305 0.208 -1.586
H -1.595 1.658 2.151
H -1.806 -0.456 3.125
H 0.394 0.349 2.971
H 1.841 -0.404 1.218
H 0.690 -1.737 1.164

Transition state (Å), 59.0 kcal/mol above it:
C 1.460 0.615 -2.478
C 1.392 0.023 -1.108
C 0.304 -0.326 -0.414
C -1.102 -0.156 -0.891
O -1.828 0.776 -0.042
C -1.542 0.743 1.247
N -0.939 -0.612 3.138
C -0.554 -0.094 1.914
C 0.350 -0.903 0.971
H 1.971 -0.065 -3.162
H 2.036 1.540 -2.462
H 0.482 0.837 -2.896
H 2.350 -0.156 -0.629
H -1.640 -1.105 -0.854
H -1.184 0.262 -1.887
H -2.155 1.396 1.854
H -0.093 -0.747 3.690
H -0.014 0.913 2.100
H 1.366 -0.940 1.361
H -0.045 -1.920 0.965

Product (Å), at -15.6 kcal/mol:
C 1.723 0.160 -2.298
C 1.466 -0.401 -0.935
C 0.283 -0.411 -0.317
C -0.975 0.192 -0.907
O -2.042 0.176 0.025
C -1.673 0.811 1.233
N -0.302 0.321 3.144
C -0.578 0.041 1.937
C 0.085 -0.989 1.058
H 2.166 -0.597 -2.947
H 2.429 0.990 -2.252
H 0.814 0.517 -2.776
H 2.314 -0.839 -0.421
H -1.321 -0.382 -1.766
H -0.790 1.222 -1.234
H -2.558 0.857 1.861
H 0.468 -0.254 3.481
H -1.329 1.835 1.043
H 1.027 -1.319 1.492
H -0.589 -1.848 0.994

Changing bonds at start, saddle and product (Å; atoms numbered as listed): C6-N7 1.45, 2.40, 2.40; C8-H18 1.08, 1.16, 2.14; C6-H18 2.20, 1.76, 1.10


C=CC1=NSC(F)CO1 → C=CC1=NSC=CO1.F (loss of hydrogen fluoride)

Reactant (Å):
C 1.225 -2.056 -1.498
C 0.151 -1.288 -1.691
C -0.286 -0.257 -0.753
N -1.348 0.408 -1.012
S -1.871 1.701 -0.082
C -0.625 1.841 1.189
F 0.413 2.679 0.823
C -0.052 0.472 1.477
O 0.534 -0.100 0.316
H 1.510 -2.796 -2.230
H 1.835 -1.952 -0.613
H -0.464 -1.378 -2.575
H -1.100 2.266 2.074
H 0.757 0.551 2.198
H -0.836 -0.179 1.867

Transition state (Å), 60.9 kcal/mol above it:
C 0.998 -2.286 -1.455
C 0.078 -1.367 -1.752
C -0.278 -0.272 -0.846
N -1.188 0.547 -1.235
S -1.668 1.829 -0.267
C -0.972 1.536 1.204
F 0.732 2.854 1.570
C 0.040 0.544 1.407
O 0.428 -0.259 0.287
H 1.234 -3.071 -2.157
H 1.529 -2.263 -0.515
H -0.458 -1.365 -2.689
H -1.340 2.084 2.057
H 0.799 1.488 1.596
H -0.089 -0.083 2.283

Product (Å), at 9.3 kcal/mol:
C 0.885 -2.382 -1.396
C -0.030 -1.472 -1.742
C -0.343 -0.299 -0.933
N -1.260 0.504 -1.294
S -1.580 1.893 -0.377
C -1.059 1.353 1.200
F 1.532 3.073 1.863
C -0.160 0.375 1.296
O 0.456 -0.169 0.188
H 1.084 -3.227 -2.038
H 1.444 -2.293 -0.477
H -0.594 -1.545 -2.660
H -1.569 1.734 2.072
H 0.901 2.467 1.570
H 0.140 -0.099 2.218

Changing bonds at start, saddle and product (Å; atoms numbered as listed): C6-F7 1.38, 2.19, 3.18; C8-H14 1.09, 1.23, 2.36; F7-H14 2.56, 1.37, 0.92


CCCC(C)(N)N → CCCC(C)=N.N (loss of ammonia)

Reactant (Å):
C -0.223 1.573 2.439
C 0.416 1.075 1.150
C -0.487 0.082 0.431
C 0.078 -0.496 -0.867
C -0.975 -1.380 -1.529
N 1.306 -1.239 -0.536
N 0.379 0.591 -1.785
H -1.164 2.084 2.235
H -0.439 0.739 3.110
H 0.428 2.266 2.968
H 1.376 0.604 1.363
H 0.613 1.926 0.496
H -1.438 0.564 0.192
H -0.712 -0.751 1.105
H -0.588 -1.796 -2.461
H -1.240 -2.208 -0.873
H -1.873 -0.806 -1.754
H 1.664 -1.685 -1.373
H 1.095 -1.983 0.119
H 0.613 0.219 -2.698
H 1.196 1.090 -1.457

Transition state (Å), 57.5 kcal/mol above it:
C -0.424 1.483 2.476
C 0.299 1.003 1.225
C -0.547 0.020 0.429
C -0.001 -0.324 -0.955
C -0.882 -1.335 -1.663
N 1.456 -0.977 -0.722
N 0.438 0.804 -1.688
H -1.341 2.008 2.209
H -0.695 0.649 3.124
H 0.196 2.169 3.054
H 1.248 0.541 1.519
H 0.544 1.841 0.574
H -1.527 0.469 0.252
H -0.716 -0.894 1.009
H -0.429 -1.643 -2.607
H -1.073 -2.219 -1.053
H -1.837 -0.862 -1.889
H 1.621 -1.778 -1.323
H 1.755 -1.180 0.228
H 0.251 0.655 -2.676
H 1.686 0.038 -1.248

Product (Å), at 6.9 kcal/mol:
C -0.431 1.607 2.350
C 0.055 1.351 0.930
C -0.782 0.293 0.235
C -0.408 0.015 -1.193
C -1.188 -1.083 -1.859
N 1.947 -1.816 0.012
N 0.536 0.673 -1.744
H -1.466 1.948 2.353
H -0.381 0.698 2.951
H 0.171 2.368 2.844
H 1.098 1.034 0.943
H 0.031 2.271 0.347
H -1.839 0.584 0.252
H -0.727 -0.654 0.781
H -0.965 -1.141 -2.923
H -0.931 -2.033 -1.389
H -2.260 -0.933 -1.728
H 2.427 -2.392 -0.667
H 2.520 -1.820 0.845
H 0.658 0.367 -2.709
H 1.957 -0.870 -0.353

Changing bonds at start, saddle and product (Å; atoms numbered as listed): C4-N6 1.47, 1.61, 3.22; N7-H21 1.01, 1.53, 2.52; N6-H21 2.51, 1.17, 1.01